[3,3] sigmatropic shift, calculated barrier and reaction energy (electronic energies, gas phase; closed-shell steps only)

(barrier, reaction energy; kJ/mol)
- CC(=O)C1=CC(CC#N)C1 → C=C=NC1(C(C)=O)C=CC1: 241 ± 3, +143 ± 3
- CC(=O)OC1C=C(N)C1 → CC(=O)OC1(N)C=CC1: 137 ± 3, +14 ± 3
- C#CCC1C=C(C2CCC2)C1 → C=C=CC1(C2CCC2)C=CC1: 163 ± 2, +5 ± 2
- C=C=C(C=C)O/N=C\N → C=C=C=CCC(N)N=O: 215 ± 3, +91 ± 3
- COC1=CC(CC#N)C1 → C=C=NC1(OC)C=CC1: 240 ± 3, +148 ± 3
- C#CCC1C=C(C)C1 → C=C=CC1(C)C=CC1: 164 ± 1, +9 ± 1
- C=C(F)CC(C)C(C)=N → C=C(F)CN/C(C)=C/C: 200 ± 3, +50 ± 3
- O=CC1=CC(CC(=O)O)C1 → C=C(O)OC1(C=O)C=CC1: 269 ± 2, +157 ± 2
- C=C=C(C=C)O/N=C\N → C=CC#CCC(N)N=O: 186 ± 3, +50 ± 3
- O=C(O)CC1C=CC1 → C=C(O)OC1C=CC1: 257 ± 1, +139 ± 1
- CC(=O)CC1C=C(Cl)C1 → C=C(C)OC1(Cl)C=CC1: 242 ± 3, +82 ± 3
- C=NON(F)/C(C)=N\C → C/C(=N\F)N(C)CN=O: 124 ± 3, -114 ± 3